Loss of ketene, calculated (gas phase, no zero-point energy; products apart; closed-shell steps only; machine-learned potential)

barrier, reaction energy in kcal/mol
CC(=O)OC(C)CC(F)F>>C=C=O.CC(O)CC(F)F  77.0 ± 0.7  39.2 ± 0.7
CC(=O)OC(C)CC(F)(F)F>>C=C=O.CC(O)CC(F)(F)F  77.9 ± 0.8  39.2 ± 0.8
CSCC(C)OC(C)=O>>C=C=O.CSCC(C)O  78.5 ± 0.6  39.3 ± 0.6
CC(=O)OCC(C)OC(=O)C[SiH3]>>C=C=O.CC(CO)OC(=O)C[SiH3]  77.2 ± 0.8  40.4 ± 0.9
C=C(O)ON=C=CC>>C=C=O.CC=C=[NH+][O-]  27.2 ± 0.6  33.1 ± 0.6
CC(=O)OC(C)CB(O)O>>C=C=O.CC(O)CB(O)O  81.0 ± 0.7  42.6 ± 0.7
CC#CCC(C)OC(C)=O>>C=C=O.CC#CCC(C)O  76.6 ± 0.4  40.7 ± 0.4
CC(=O)OC(C)CC1CCC1>>C=C=O.CC(O)CC1CCC1  79.4 ± 0.4  41.6 ± 0.4
CC(=O)OC(C)CC=O>>C=C=O.CC(O)CC=O  76.8 ± 0.4  38.2 ± 0.4
C#CO/C(S)=C(/C)N>>C=C=O.CC(N)=C=S  29.3 ± 0.6  -10.7 ± 0.6
CC(=O)OC(C)CCCO>>C=C=O.CC(O)CCCO  76.8 ± 0.4  41.1 ± 0.4
CC(=O)NCC(=O)OC(C)CBr>>C=C=O.CC(CBr)OC(=O)CN  76.8 ± 0.8  41.8 ± 0.8